Computed reactions, easiest found (electronic energies, gas phase; products apart; ±0.6 kcal/mol)

Start: C=C(CN)CC(O)P

| product | barrier (kcal/mol) | reaction energy (kcal/mol) |
|---|---|---|
| C=C(C)CN.O=CP | 47 | 19 |
| C[C@]1(CN)C[C@@H](P)O1 | 66 | 6 |
| C=C(/C=C/P)CN.O | 73 | 12 |
| NC[C@H]1CO[C@H](P)C1 | 82 | -2 |